Addition: 6 computed examples (electronic energies, gas phase; relative to separate molecules; closed-shell steps only; machine-learned potential, ±4 kJ/mol)

(barrier, reaction energy; kJ/mol)
- CC1=C(CS)C1.NC(=O)CCF → C[C@@]1(OC(=N)CCF)C[C@H]1CS: 128, -97
- BrC1=CONC1.S=C1[C@@H]2C[C@]12Cl → Cl[C@]12CC1=C2S[C@@]1(Br)CNOC1: 171, 11
- C=CC/C=C\O.CN/C=C/CS → CN(/C=C/CS)CCC/C=C\O: 255, -78
- CB(N)C=O.OC1=CCN1 → CB(N)COC1CNC1=O: 134, -171
- CSC(N)C=S.NB1C/C1=C\S → CS[C@@H](N)CS[C@]1(C=S)CB1N: 76, -153
- C=C1CC12CN2.CC1(S)C=CN1 → C[C@@]1(S)N=C[C@@H]1C[C@@H]1C[C@]12CN2: 124, -181